Calculated barriers (gas phase, electronic energies; closed-shell steps only)

Start: B[C@@]12CCO[C@@](C)(N=N1)O2
- CC1=N[NH+]2[BH2-]C2(CC=O)O1: barrier 51 ± 1 kcal/mol
- BOC1=NN=C(C)OCC1: barrier 53 ± 1 kcal/mol
- BC1=NNC(C)(OC=C)O1: barrier 53 ± 1 kcal/mol
- B=C1N=NC(C)(OCC)O1: barrier 58 ± 1 kcal/mol
- [BH2-]=C1N=NC(C)(OC=C)[OH+]1: barrier 74 ± 1 kcal/mol


Start: FC(F)(F)c1ccc(C2CCC2)s1
- C=CC(C)c1ccc(C(F)(F)F)s1: barrier 80 ± 2 kcal/mol


Start: C[C@@H]1C(F)=NN=C2C[C@@H]21
- C=C1N=N[C@]2(F)[C@H]1[C@@H]2C: barrier 21 ± 1 kcal/mol  ([1,5] shift of a group)
- C[C@H]1C2=C(C2)N=N[C@H]1F: barrier 70 ± 1 kcal/mol  ([1,5] hydrogen shift)
- C[C@]12[C@H](F)N=N[C@]13C[C@H]23: barrier 72 ± 1 kcal/mol
- F[C@]12C[C@H]1[C@H]1C[C@@H]1N=N2: barrier 76 ± 1 kcal/mol
- C[C@]12C[C@@H]1C=C(F)N=N2: barrier 80 ± 1 kcal/mol  ([1,5] shift of a group)


Start: NNC(CO)C(Br)=C=O
- NN[C@@H]1COC(=O)[C@@H]1Br: barrier 48 ± 1 kcal/mol
- NN[C@@H]1[C@@H](O)[C@]1(Br)C=O: barrier 50 ± 1 kcal/mol
- N=[NH+]C(CO)/C(Br)=C\[O-]: barrier 55 ± 1 kcal/mol  ([1,5] hydrogen shift)
- N.N=C(CO)C(Br)=C=O: barrier 61 ± 1 kcal/mol  (loss of ammonia)
- C=O.NNCC(Br)=C=O: barrier 95 ± 1 kcal/mol  (loss of formaldehyde)